Computed reactions and their energies (electronic energies, gas phase; reactants and products apart; closed-shell steps only; from a machine-learned potential, ±0.5 kcal/mol)

N=C1CSCPO1
- C=C(N)OPC=S: reaction energy 26.6 kcal/mol
- NC(=O)CSC=P: reaction energy 6.0 kcal/mol
- NC12CSCP1O2: reaction energy 7.3 kcal/mol
- N#CCSCPO: reaction energy 2.5 kcal/mol
- C=POC(=N)CS: reaction energy 12.6 kcal/mol
- N=CCSCP=O: reaction energy 12.9 kcal/mol
- N=C=CSCPO: reaction energy 26.6 kcal/mol
- CSCPOC#N: reaction energy 18.6 kcal/mol
CCC1(CC)CCCN1
- C/C=C(/CC)NCCC: reaction energy 12.0 kcal/mol
- C=NC(CC)(CC)CC: reaction energy 14.6 kcal/mol
- C=CNC(C)(CC)CC: reaction energy 12.3 kcal/mol
C[C@H]1NO[C@H]1C.ClC1=NCC1Cl
- C[C@@H]1ON(C2=NC[C@H]2Cl)[C@@H]1C.Cl: reaction energy -11.2 kcal/mol